Easiest reactions found, calculated (gas phase, no zero-point energy; products apart)

{
  "reactant": "COC(C)(N)/N=C(\\N)N(C)C",
  "reactions_ev": [
    {
      "product": "COC(C)(N)/N=C(\\[NH-])[NH+](C)C",
      "barrier": 2.02,
      "reaction_energy": 1.2,
      "error": 0.03,
      "type": "[1,3] hydrogen shift"
    },
    {
      "product": "C.COC(=N)/N=C(\\N)N(C)C",
      "barrier": 3.88,
      "reaction_energy": 0.12,
      "error": 0.03,
      "type": "loss of methane"
    }
  ]
}
{
  "reactant": "C[C@@H]1C[C@@]1(Br)N=S",
  "reactions_ev": [
    {
      "product": "CC1CC(Br)=NS1",
      "barrier": 0.73,
      "reaction_energy": -2.02,
      "error": 0.09,
      "type": "[1,3] shift of a group"
    }
  ]
}